Easiest reactions found, calculated (gas phase, electronic energies; products apart; closed-shell steps only)

**C=C(CSC)C(C)(C)O**
* C=C(C)C(C)(C)O.C=S, barrier 41.0 ± 0.6 kcal/mol, ΔE 27.9 ± 0.6 kcal/mol
* C=C(C)C(=C)CSC.O, barrier 68.2 ± 0.6 kcal/mol, ΔE 14.2 ± 0.6 kcal/mol
* CSCC1(C)OC1(C)C, barrier 71.9 ± 0.6 kcal/mol, ΔE 8.0 ± 0.6 kcal/mol
**CN=C=C1[C@@H](C#N)C[C@H]1C**
* C/N=C1/[C@@H]2[C@H](C)C[C@]12C#N, barrier 75.6 ± 0.7 kcal/mol, ΔE 9.3 ± 0.7 kcal/mol
* CN=C=C1[C@H](C)C[C@@]12C=N2, barrier 78.2 ± 2.1 kcal/mol, ΔE 40.7 ± 0.7 kcal/mol
* CN[C][C@@]12[C@@H]([C@@H]1C#N)[C@H]2C, barrier 80.9 ± 0.7 kcal/mol, ΔE 37.2 ± 0.7 kcal/mol
**C=CC(O)(CC)SCC**
* C/C=C(\O)CC.CC=S, barrier 39.5 ± 0.6 kcal/mol, ΔE 17.5 ± 0.6 kcal/mol
* C=CC(=O)CC.CCS, barrier 43.0 ± 0.6 kcal/mol, ΔE 9.1 ± 0.6 kcal/mol
* C=C/C(=C\C)SCC.O, barrier 67.5 ± 0.6 kcal/mol, ΔE 12.3 ± 0.6 kcal/mol
* C=C=C(CC)SCC.O, barrier 72.5 ± 0.6 kcal/mol, ΔE 23.8 ± 0.6 kcal/mol
* CCS[C@]1(CC)O[C@H]1C, barrier 75.1 ± 0.6 kcal/mol, ΔE 10.2 ± 0.6 kcal/mol
* C=C.C=CC(O)(S)CC, barrier 77.4 ± 0.6 kcal/mol, ΔE 25.4 ± 0.6 kcal/mol
* C=C.CCSC(=O)CC, barrier 85.3 ± 0.6 kcal/mol, ΔE 4.1 ± 0.6 kcal/mol
* C=CC(=O)SCC.CC, barrier 88.0 ± 0.6 kcal/mol, ΔE 2.6 ± 0.6 kcal/mol
**C/C=C1/C(=O)C1F**
* C[C@H]1C(=C=O)[C@@H]1F, barrier 31.5 ± 2.1 kcal/mol, ΔE -15.9 ± 0.5 kcal/mol
* C=CC1=CC1=O.F, barrier 57.9 ± 0.5 kcal/mol, ΔE -1.2 ± 0.5 kcal/mol
* C[C@H]1OC2=C1[C@@H]2F, barrier 65.6 ± 0.5 kcal/mol, ΔE 57.5 ± 0.5 kcal/mol
* CC=C=C(F)C=O, barrier 67.8 ± 0.5 kcal/mol, ΔE -18.7 ± 0.5 kcal/mol
**CON(C(C)O)C(C)(C)SC**
* C.CON(C=O)C(C)(C)SC, barrier 81.0 ± 0.8 kcal/mol, ΔE 1.7 ± 0.8 kcal/mol
**CNC1(CN)CO1**
* C/N=C(\CN)CO, barrier 30.9 ± 0.5 kcal/mol, ΔE -13.1 ± 0.5 kcal/mol
* CNC(C=O)CN, barrier 32.1 ± 0.5 kcal/mol, ΔE -16.1 ± 0.5 kcal/mol
* CN/C(=C/N)CO, barrier 44.8 ± 0.5 kcal/mol, ΔE -9.1 ± 0.5 kcal/mol